O=C=NCF with 6 partners: lowest computed barriers found (gas phase, no zero-point energy; relative to separate molecules; ±2 kJ/mol)

phosphine: O=C(P)NCF, barrier 177 kJ/mol, ΔE -67 kJ/mol
nitric acid: O=C(NCF)O[N+](=O)[O-], barrier 42 kJ/mol, ΔE -63 kJ/mol
formaldehyde oxide: FC/N=C1/OCOO1, barrier 9 kJ/mol, ΔE -167 kJ/mol
pyrrole: O=C(/N=C\F)C1C=CNC1, barrier 180 kJ/mol, ΔE 35 kJ/mol
cyclopentadiene: FC/N=C1\O[C@@H]2C=C[C@H]1C2, barrier 116 kJ/mol, ΔE 1 kJ/mol
hydrogen sulfide: O=C(S)NCF, barrier 141 kJ/mol, ΔE -79 kJ/mol